Isomers, calculated energies in kcal/mol (gas phase, electronic energies; best shapes found; ±0.6 kcal/mol)

C[C@H]1N[C@@H](O)[C@H](Cl)O1 < C[C@H]1N[C@H](O)[C@H](Cl)O1 < C[C@@H](N)O[C@@H](Cl)C=O
0.0, 1.2, 11.5

N/C=C1\CPC(O)=CN1 < N=CC1OC(CN)=CP1 < N=CC(O)/P=C/C=C/N < N=CC(O)PC=C=CN
0.0, 2.2, 6.2, 26.7